Easiest reactions found, calculated (gas phase, no zero-point energy; products apart; closed-shell steps only; machine-learned potential)

reactant: NC[C@@]12C[C@@H]1C2=C=S
product: [S-]C1=C2[C@H]3C[C@@]23C[NH2+]1
barrier: 28.7 ± 0.6 kcal/mol
reaction energy: 28.1 ± 0.6 kcal/mol

reactant: NC[C@@]12C[C@@H]1C2=C=S
product: N/C=C1/CC1C#CS
barrier: 32.2 ± 0.6 kcal/mol
reaction energy: -7.8 ± 0.6 kcal/mol

reactant: C/C=C(\C)C(C)(S)CN
product: C/C=C(C)/C(C)=C/N.S
barrier: 57.6 ± 0.7 kcal/mol
reaction energy: 12.1 ± 0.6 kcal/mol

reactant: C/C=C(\C)C(C)(S)CN
product: C/C=C(\C)C(C)(S)C=N.[H][H]
barrier: 65.0 ± 0.6 kcal/mol
reaction energy: 29.7 ± 0.6 kcal/mol

reactant: C/C=C(\C)C(C)(S)CN
product: CC[C@@]1(C)NC[C@]1(C)S
barrier: 89.4 ± 0.6 kcal/mol
reaction energy: 5.9 ± 0.6 kcal/mol

reactant: C/[O+]=C(/C)O[B-](F)(F)F
product: COC(C)(F)OB(F)F
barrier: 30.6 ± 0.7 kcal/mol
reaction energy: 20.2 ± 0.6 kcal/mol

reactant: C/[O+]=C(/C)O[B-](F)(F)F
product: CC1=[O+]C[B-](F)(F)O1.F
barrier: 86.1 ± 0.6 kcal/mol
reaction energy: 35.0 ± 0.6 kcal/mol

reactant: C/[O+]=C(/C)O[B-](F)(F)F
product: CF.CO[C]OB(F)F
barrier: 113.7 ± 0.7 kcal/mol
reaction energy: 90.0 ± 0.7 kcal/mol

reactant: CC1(C)CC=NOO1
product: C=CN=O.CC(C)=O
barrier: 24.4 ± 2.1 kcal/mol
reaction energy: -15.0 ± 0.6 kcal/mol

reactant: CC1(C)CC=NOO1
product: CC(C)(O)/C=C\N=O
barrier: 49.7 ± 0.6 kcal/mol
reaction energy: -26.4 ± 2.1 kcal/mol